Calculated barriers (electronic energies, gas phase; relative to separate molecules; from a machine-learned potential)

{
  "reactant": "C1=CCCC1.CN=[N+]=[N-]",
  "reactions_kcal_mol": [
    {
      "product": "CN1N=N[C@H]2CCC[C@H]21",
      "barrier": 17.7,
      "error": 0.6,
      "type": "[3+2] cycloaddition"
    },
    {
      "product": "CN[N+](=[N-])C1CC=CC1",
      "barrier": 75.3,
      "error": 0.6,
      "type": "addition"
    }
  ]
}
{
  "reactant": "CN=[N+]=[N-].CS(=O)C1C=CCC1",
  "reactions_kcal_mol": [
    {
      "product": "CN1N=NC2CCC(S(C)=O)C21",
      "barrier": 18.7,
      "error": 0.9,
      "type": "[3+2] cycloaddition"
    },
    {
      "product": "C=CC1C(S(C)=O)CN=NN1C",
      "barrier": 83.2,
      "error": 2.2
    }
  ]
}